Isomers by computed energy, kcal/mol (gas phase, electronic energies; best shapes found; machine-learned potential, ±0.8 kcal/mol)

| isomer | energy |
|---|---|
| C=N[C@H]1N[C@H]2CSP2C[C@@H]1C | 0 |
| C=N/C=C(\C)CP1SCC1N | 9 |
| C=N/C=C(C)/C=P/C(N)CS | 26 |